Lowest calculated barriers found (electronic energies, gas phase; products apart)

Reactions of NC1=C(C(Cl)=C=C=O)C1
* N=C1C/C1=C(\Cl)C=C=O, activation energy 0.86 ± 0.03 eV, ΔE -0.45 ± 0.03 eV
* C=C([C]N)C(Cl)=C=C=O, activation energy 1.63 ± 0.03 eV, ΔE 0.37 ± 0.03 eV
* O=C=C=C(Cl)[C@]12C[C@H]1N2, activation energy 3.24 ± 0.09 eV, ΔE 0.66 ± 0.03 eV

Reactions of NC(CCCCl)N=S
* C=CCCl.N/C=N\S, activation energy 1.41 ± 0.09 eV, ΔE 0.09 ± 0.09 eV
* C=CCCl.N/C=N/S, activation energy 1.53 ± 0.09 eV, ΔE 0.18 ± 0.09 eV
* C=CCC(N)N=S.Cl, activation energy 2.62 ± 0.09 eV, ΔE 0.82 ± 0.09 eV